Lowest calculated barriers found (gas phase, electronic energies; relative to separate molecules; products apart, ions in contact; machine-learned potential)

CC(C)(C#N)C(C)(Br)C=O

| product | reaction energy (kJ/mol) | barrier (kJ/mol) |
|---|---|---|
| Br.C=C(C=O)C(C)(C)C#N | 67 ± 3 | 229 ± 3 |
| C=C(Br)C=O.CC(C)=C=N | 209 ± 3 | 274 ± 3 |
| Br.CC(=C=O)C(C)(C)C#N | 79 ± 3 | 288 ± 9 |
| CC(Br)(C#N)C(C)(C)C=O | 11 ± 3 | 292 ± 3 |
| CC1(C)[C]NC(=O)C1(C)Br | 99 ± 3 | 333 ± 3 |


O=C1O[C@@H](F)[C@@]1(Cl)Br

| product | reaction energy (kJ/mol) | barrier (kJ/mol) |
|---|---|---|
| F/C=C(/Cl)Br.O=C=O | -46 ± 2 | 193 ± 2 |
| O=C=C(Cl)Br.O=CF | 107 ± 2 | 224 ± 2 |
| O=CC(Cl)(Br)C(=O)F | -15 ± 2 | 230 ± 2 |
| O=C(Br)[C@@]1(Cl)O[C@H]1F | 69 ± 2 | 267 ± 2 |
| O=C(F)C(Cl)Br.[C-]#[O+] | -33 ± 2 | 294 ± 3 |


CNC[C@@H]1C2=C[C@@H]21

| product | reaction energy (kJ/mol) | barrier (kJ/mol) |
|---|---|---|
| CN[C@H]1[C@@H]2C=C[C@@H]21 | -129 ± 2 | 121 ± 2 |
| C1=C2CC12.C=NC | 83 ± 2 | 157 ± 2 |
| CNCC=C1C=C1 | -81 ± 2 | 178 ± 2 |


COCC#CC(CO)CF

| product | reaction energy (kJ/mol) | barrier (kJ/mol) |
|---|---|---|
| C=O.COCC=C=CCF | 87 ± 3 | 199 ± 3 |
| C=C=CC(CO)CF.C=O | 37 ± 3 | 209 ± 3 |
| C=C(C#CCOC)CO.F | 43 ± 3 | 267 ± 3 |
| COC/C=C1/OCC1CF | -31 ± 3 | 335 ± 3 |
| COCC1=CC(CF)CO1 | -106 ± 3 | 346 ± 3 |
| C=O.COCC#CCCF | 81 ± 3 | 400 ± 3 |


C=CC(C)(CO)CCO

| product | reaction energy (kJ/mol) | barrier (kJ/mol) |
|---|---|---|
| C/C=C(\C)CCO.C=O | 64 ± 2 | 188 ± 2 |
| C[C@@H]1OC[C@]1(C)CCO | 20 ± 2 | 286 ± 2 |
| C=CC(C)(C=C)CO.O | 55 ± 2 | 304 ± 2 |
| CC1(CCO)CCOC1 | -38 ± 2 | 315 ± 2 |
| C=CC(C)CCO.C=O | 79 ± 2 | 397 ± 2 |


C/C=C(/N)NC.O=C=C(S)C=O

| product | reaction energy (kJ/mol) | barrier (kJ/mol) |
|---|---|---|
| C/[NH+]=C(\N)C(C)C(=O)/C(S)=C/[O-] | -119 ± 4 | 3 ± 4 |
| CC/C(N)=[NH+]/C.O=C=C([S-])C=O | -93 ± 4 | 7 ± 4 |


OC1=CCCOC1Cl

| product | reaction energy (kJ/mol) | barrier (kJ/mol) |
|---|---|---|
| Cl.OC1=COCC=C1 | 95 ± 2 | 190 ± 2 |
| O[C@@]1(Cl)[C@@H]2CCO[C@@H]21 | 84 ± 2 | 191 ± 3 |
| C=C/C(O)=C/Cl.C=O | 130 ± 2 | 239 ± 2 |
| Cl.OC1=CO[C@@H]2C[C@H]12 | 149 ± 2 | 244 ± 2 |
| O=C1CCCOC1Cl | -32 ± 2 | 286 ± 2 |
| O=C/C(O)=C\CCCl | 1 ± 2 | 308 ± 2 |
| C=C/C=C(/O)C(O)Cl | 43 ± 2 | 344 ± 2 |


C[C@@H](O)C[C@@](C)(Cl)C(=O)F

| product | reaction energy (kJ/mol) | barrier (kJ/mol) |
|---|---|---|
| C[C@@H]1C[C@@](C)(Cl)C(=O)O1.F | -20 ± 3 | 123 ± 3 |
| C[C@@H]1C[C@@](C)(Cl)[C@@](O)(F)O1 | -16 ± 3 | 155 ± 3 |
| C=C(CC(C)O)C(=O)F.Cl | 63 ± 3 | 241 ± 3 |
| C/C(=C/C(C)O)C(=O)F.Cl | 63 ± 3 | 256 ± 3 |
| C/C=C\C(C)(Cl)C(=O)F.O | 72 ± 3 | 300 ± 3 |
| C=CCC(C)(Cl)C(=O)F.O | 63 ± 3 | 301 ± 3 |
| C[C@@H](O)C[C@@H](CCl)C(=O)F | -2 ± 3 | 303 ± 3 |
| C[C@@]1(Cl)C[C@H](O)C[C@@]1(O)F | 9 ± 3 | 358 ± 3 |


C=C(C(=O)CCl)N(C)C

| product | reaction energy (kJ/mol) | barrier (kJ/mol) |
|---|---|---|
| CC(/C([O-])=C\Cl)=[N+](C)C | 86 ± 3 | 225 ± 3 |
| CN(C)[C@@]12C[C@]1(CCl)O2 | 221 ± 3 | 235 ± 3 |
| C=[N+](C)/C(C)=C(\[O-])CCl | 58 ± 3 | 301 ± 3 |


OC#CB(CO)NO

| product | reaction energy (kJ/mol) | barrier (kJ/mol) |
|---|---|---|
| O=C=CB(CO)NO | -146 ± 2 | 116 ± 3 |
| O=C=C=[B-](CO)[NH2+]O | 4 ± 2 | 169 ± 2 |
| OCB1NC1=C(O)O | -65 ± 3 | 283 ± 9 |
| ONB1C=C(O)OC1 | -173 ± 2 | 304 ± 2 |


C=CN[C@@H](C)[C@@](O)(F)/C=N/S

| product | reaction energy (kJ/mol) | barrier (kJ/mol) |
|---|---|---|
| C=CN[C@@H](C)[C@]1(F)O[C@H]1NS | 76 ± 3 | 156 ± 3 |
| C=CNC(C)C(=O)/C=N/S.F | 45 ± 3 | 190 ± 3 |
| C=CC(O)(F)/C=N/S.CC=N | 88 ± 3 | 262 ± 3 |
| C/C=N/[C@@H](C)[C@@](O)(F)/C=N/S | -18 ± 3 | 270 ± 3 |
| C=C[N-][C@@H](C)[C@@](O)(F)CN=[SH+] | 187 ± 9 | 271 ± 9 |
| C=CN/C(C)=C(F)\C=N\S.O | 59 ± 3 | 349 ± 3 |
| C=CNC(C)C(F)=C=NS.O | 172 ± 3 | 361 ± 3 |
| C=CNCC.O=C(F)/C=N/S | 51 ± 3 | 396 ± 3 |


CC/C=C1/NCOCC1=O

| product | reaction energy (kJ/mol) | barrier (kJ/mol) |
|---|---|---|
| C/C=C\C1=C(O)COCN1 | 20 ± 3 | 148 ± 3 |
| CCCC1=NCOCC1=O | -33 ± 3 | 270 ± 3 |
| OC1=C(C2CC2)NCOC1 | 68 ± 3 | 272 ± 3 |
| C=C(O)/C(=C\CC)NC=O | -40 ± 3 | 279 ± 3 |
| CC/C=C1/NCOC=C1O | 33 ± 3 | 293 ± 3 |
| CC/[C-]=C1/[NH2+]COCC1=O | 254 ± 3 | 297 ± 3 |